Calculated barriers (electronic energies, gas phase; from a machine-learned potential)

{
 "reactant": "NC1(C(=O)Br)CN1",
 "reactions_kcal_mol": [
  {
   "product": "C=[NH+]/C(N)=C(\\[O-])Br",
   "barrier": 34,
   "error": 2,
   "type": "ring opening"
  },
  {
   "product": "Br.N=C1CNC1=O",
   "barrier": 38,
   "error": 1,
   "type": "loss of hydrogen bromide"
  },
  {
   "product": "N.O=C(Br)C1=NC1",
   "barrier": 57,
   "error": 1,
   "type": "loss of ammonia"
  },
  {
   "product": "O[C@@]1(Br)N[C@@]12CN2",
   "barrier": 74,
   "error": 1
  }
 ]
}
{
 "reactant": "CSC#CON(C)CS",
 "reactions_kcal_mol": [
  {
   "product": "CSC(=C=O)N(C)CS",
   "barrier": 10,
   "error": 1,
   "type": "[1,3] shift of a group"
  }
 ]
}